Computed reactant, transition state and product (gas phase, no zero-point energy; machine-learned potential, ±3 kJ/mol)

CN(C/C=C\N)[SiH](C)N → C=CCN.C=N[SiH](C)N

Start (Å)
C -0.82 -1.09 0.03
N 0.19 -0.05 0.17
C -0.08 1.11 -0.67
C 0.03 0.80 -2.13
C -0.99 0.62 -2.97
N -2.35 0.64 -2.65
Si 1.17 0.05 1.57
C 1.88 -1.63 1.93
N 0.48 0.57 3.06
H -0.54 -1.96 0.62
H -0.92 -1.40 -1.01
H -1.81 -0.75 0.37
H -1.07 1.52 -0.44
H 0.64 1.89 -0.41
H 1.03 0.66 -2.52
H -0.79 0.36 -4.00
H -2.94 0.93 -3.41
H -2.58 1.12 -1.80
H 2.18 1.06 1.22
H 2.24 -2.11 1.02
H 2.70 -1.55 2.63
H 1.13 -2.30 2.38
H 0.14 1.51 3.18
H -0.01 -0.07 3.65

Saddle point (Å), 253 kJ/mol above the start
C -0.96 -0.98 -0.04
N -0.45 0.06 0.64
C -0.26 1.73 -0.64
C 0.09 1.08 -1.80
C -0.85 0.20 -2.39
N -2.24 0.50 -2.41
Si 1.04 -0.04 1.54
C 1.73 -1.77 1.56
N 0.84 0.44 3.18
H -0.43 -1.93 -0.04
H -0.77 -0.70 -1.35
H -2.05 -1.05 -0.10
H -1.29 2.00 -0.43
H 0.48 2.30 -0.10
H 1.13 0.89 -2.00
H -0.52 -0.40 -3.23
H -2.66 0.33 -3.31
H -2.45 1.44 -2.11
H 2.01 0.92 0.98
H 1.92 -2.14 0.56
H 2.67 -1.78 2.12
H 1.04 -2.46 2.05
H 0.64 1.41 3.37
H 0.27 -0.14 3.78

Product (Å), 89 kJ/mol from the start
C -1.96 -0.16 0.77
N -1.42 0.67 1.56
C 0.81 1.34 -1.41
C 1.07 0.45 -2.37
C 0.08 -0.50 -2.96
N -1.26 -0.32 -2.42
Si 0.19 0.45 2.22
C 0.99 -1.12 1.63
N 0.18 0.44 3.93
H -1.49 -1.08 0.42
H 0.41 -1.52 -2.74
H -2.97 0.02 0.39
H -0.17 1.42 -0.96
H 1.58 2.01 -1.04
H 2.07 0.40 -2.78
H 0.13 -0.40 -4.05
H -1.90 -0.96 -2.87
H -1.59 0.61 -2.63
H 0.94 1.64 1.79
H 1.05 -1.15 0.54
H 2.00 -1.20 2.03
H 0.44 -2.00 1.96
H -0.13 1.26 4.42
H -0.13 -0.39 4.41

Changing bonds at start, saddle and product (Å; atoms numbered as listed): C1-H11 1.09, 1.34, 4.44; N2-C3 1.46, 2.12, 3.77; C5-H11 2.82, 1.38, 1.09